Isomers by computed energy, kJ/mol (gas phase, electronic energies; best shapes found)

C=C[C@@H]1OCN[C@]1(C)N  0
C/C=C\OCNC(C)=N  9 ± 3
C=C[C@H](O)[C@@](C)(N)N=C  31 ± 3
C=CC(OCN)C(C)=N  38 ± 3
C=C(N)NCO/C=C/C  47 ± 3
C=CCOCNC(=C)N  73 ± 3
C=C=CC(C)(N)NCO  95 ± 3

CP1OC[C@@](C)(O)[C@H]1N  0
CP[C@H](N)[C@](C)(O)C=O  88 ± 3
C=P[C@H](N)[C@](C)(O)CO  139 ± 3
CP1OCC(C)([CH-][NH3+])O1  194 ± 3

COC(=O)COc1cccs1  0
C#CCC(=S)OCC(=O)OC  143 ± 3
COC1(O)C=C=CC(=S)OC1  249 ± 3
COC(=O)COC1C=C=CS1  308 ± 9
C#CCC([S-])/[O+]=C\C(=O)OC  383 ± 9

CC1CSCC(F)=C1N  0
CC(=C/S)/C(N)=C(\C)F  58 ± 3
C/C(F)=C(\N)C1(C)CS1  61 ± 3
C=C(F)/C(N)=C(/C)CS  73 ± 3
C=C(C)/C(N)=C(\F)CS  87 ± 3
CC1(CS)CC(F)=C1N  95 ± 3

CCC(=O)C(C)CO  0
CC/C(O)=C(/C)CO  53 ± 1
CC[C@@H](O)[C@@]1(C)CO1  97 ± 1

CS(=O)(=O)COC(=S)CCF  0
C=S(=O)(O)COC(=S)CCF  196 ± 3
C=S1(=O)COC(S)(CCF)O1  198 ± 3
CS(=O)(O)=COC(=S)CCF  208 ± 3